Calculated reactions and barriers (gas phase, no zero-point energy; from a machine-learned potential)

reactant: CO[C:1](C)=C=[N:2][F:3]
product: CO[C:1](C)(C#[N:2])[F:3]
bonds: broken N2–F3; formed C1–F3
barrier: 11 ± 1 kcal/mol
reaction energy: -72 ± 1 kcal/mol

reactant: CC(O[CH3:1])=[C:2]=NF
product: C[C-]([O+]=[CH2:1])/[CH:2]=N\F
bonds: broken C1–H3; formed C2–H3
barrier: 42 ± 1 kcal/mol
reaction energy: 23 ± 2 kcal/mol